Computed barriers and reaction energies (electronic energies, gas phase; relative to separate molecules; closed-shell steps only; ±0.6 kcal/mol)

FC1CC[CH:1]=[CH:2]1.O[NH2:3] → O[NH:3][C@@H:1]1CC[C@@H](F)[CH2:2]1 (addition): broken N3–H4; formed C1–N3, C2–H4; barrier 47.0 kcal/mol, ΔE -20.6 kcal/mol

FC1CC[CH:1]=[CH:2]1.N[OH:3] → N[O:3][C@@H:1]1CC[C@@H](F)[CH2:2]1 (addition): broken O3–H4; formed C1–O3, C2–H4; barrier 49.3 kcal/mol, ΔE -17.9 kcal/mol

FC1CC[CH:1]=[CH:2]1.O[NH2:3] → O[NH:3][C@H:2]1[C@H](F)CC[CH2:1]1 (addition): broken N3–H4; formed C1–H4, C2–N3; barrier 52.3 kcal/mol, ΔE -20.5 kcal/mol

FC1CC[CH:1]=[CH:2]1.N[OH:3] → N[O:3][C@@H:2]1[C@H](F)CC[CH2:1]1 (addition): broken O3–H4; formed C1–H4, C2–O3; barrier 55.1 kcal/mol, ΔE -15.3 kcal/mol